Loss of hydrogen, calculated (gas phase, no zero-point energy; closed-shell steps only; ±0.5 kcal/mol)

barrier in kcal/mol
CC=C(CO)CO>>C/C=C(\C=O)CO.[H][H]  93.0
CCC(C)(C)[SiH3]>>CC1[SiH2]C1(C)C.[H][H]  93.7
CCC(C)(C)B(O)O>>CC1(C)CCOB1O.[H][H]  112.1
BN1CCC(Cl)=C1S>>ClC1=C2SBN2CC1.[H][H]  54.1
CC(C)C/C=C\N>>CC(C)/C=C\C=N.[H][H]  70.0
NCC(=O)[O-]>>N=CC(=O)[O-].[H][H]  99.6